Loss of acetaldehyde: 6 computed examples (gas phase, electronic energies; products apart; closed-shell steps only; ±0.03 eV)

(reaction energy, barrier; eV)
CCOC(=C\CO)/N=C/S | CC=O.OCC=C=NCS | +0.85 | 2.65
C/N=C(\S)CC=O | CC=O.CN=C=S | +0.17 | 3.51
C=COC(C)(C)C#COC | C=C(C)C#COC.CC=O | +0.21 | 1.94
C=NO[C@H]1CO[C@H](C)O1 | C=NOCC=O.CC=O | +0.91 | 3.30
C/C=N/C(C)OCC | C/C=N\CC.CC=O | +0.57 | 2.20
[BH3-]O/C(CC(C)=O)=[O+]\C(C)=O | BOC(=O)CC(C)=O.CC=O | -0.74 | 0.42